[R]CC(F)C=O ([1,3] hydrogen shift): computed barriers for 5 substituents R (electronic energies, gas phase; closed-shell steps only; lowest routes found; ±0.6 kcal/mol)

R = trifluoromethoxy: O=CC(F)COC(F)(F)F → O/C=C(/F)COC(F)(F)F

| R | barrier (kcal/mol) | reaction energy (kcal/mol) |
|---|---|---|
| trifluoromethoxy | 71 | 9 |
| H | 75 | 9 |
| difluoromethyl | 75 | 10 |
| carbamoyl | 75 | 6 |
| acetyl | 77 | 7 |